Calculated reactions, lowest barriers found (gas phase, electronic energies; products apart; closed-shell steps only; from a machine-learned potential, ±0.7 kcal/mol)

Reactions of CCCOC(=N)CC(C)=O

| product | barrier (kcal/mol) | reaction energy (kcal/mol) |
|---|---|---|
| CC(=O)CC#N.CCCO | 66.5 | +14.0 |
| CCCNC(=O)CC(C)=O | 74.6 | -18.0 |
| C.CCCOC(=N)C=C=O | 91.0 | +22.2 |
| CC(C)=O.CCCOC#N | 103.8 | +25.2 |